Easiest reactions found, calculated (electronic energies, gas phase; ±0.6 kcal/mol)

Reactions of C=CB1CSCC1O

| product | barrier (kcal/mol) | reaction energy (kcal/mol) | kind |
|---|---|---|---|
| C=CSCB(O)C=C | 35.3 | -30.1 |  |
| C=C[B-]1=C(O)C[SH+]C1 | 50.6 | 42.9 | hydrogen shift |
| C=C[B-]1(C=O)C[S+]1C | 88.7 | 6.2 |  |